Computed activation energies (electronic energies, gas phase; relative to the pair in contact; closed-shell steps only)

[NH3:3].[O-][C:2]#[C:1]Br → [O-]/[C:2](=[CH:1]\Br)[NH2:3] (addition): broken N3–H4; formed C1–H4, C2–N3; activation energy 34.6 ± 0.3 kcal/mol

[NH3:3].[O-]C#[C:1][Br:2] → [Br-:2].[O-]C#[C:1][NH3+:3] (substitution at carbon): broken C1–Br2; formed C1–N3; activation energy 49.9 ± 2.0 kcal/mol

BrC#[C:1][O-:2].[NH3:3] → Br/[C-]=[C:1](\[OH:2])[NH2:3] (addition): broken N3–H4; formed C1–N3, O2–H4; activation energy 66.9 ± 0.5 kcal/mol

* * *

C=[N+]([O-])[O-:3].CN(C)[CH2:1][S:2](=O)(=O)Cl → C=[N+]([O-])[O:3][CH2:1]N(C)C.O=[S:2]([O-])Cl (substitution at carbon): broken C1–S2; formed C1–O3; activation energy 1.8 ± 0.8 kcal/mol

* * *

O=S(=O)([CH2:1][SiH3])[OH:3].[Cl-:2] → O=S([O-])(=[CH:1][SiH3])[OH:3].[ClH:2] (exchange): broken C1–H4, O3–H5; formed Cl2–H5, H4–O3; activation energy 57.9 ± 0.5 kcal/mol